Calculated reactions, lowest barriers found (electronic energies, gas phase; reactants and products apart; closed-shell steps only; machine-learned potential)

C=C=O.NO
1. C=C(O)NO; ΔE = -63 ± 1 kJ/mol, barrier 103 ± 2 kJ/mol  (addition)
2. C=C=O.[NH3+][O-]; ΔE = +103 ± 1 kJ/mol, barrier 119 ± 2 kJ/mol
3. CC(=O)ON; ΔE = -164 ± 1 kJ/mol, barrier 163 ± 2 kJ/mol  (addition)

* * *

N[C@]1(F)N[C@H]1P
1. F.NC1=NC1P; ΔE = +67 ± 2 kJ/mol, barrier 165 ± 2 kJ/mol  (loss of hydrogen fluoride)
2. N/C(F)=[NH+]\[CH-]P; ΔE = +103 ± 2 kJ/mol, barrier 181 ± 2 kJ/mol  (ring opening)
3. F.N=C1NC1P; ΔE = +89 ± 2 kJ/mol, barrier 184 ± 2 kJ/mol  (loss of hydrogen fluoride)
4. N=C(F)C(N)P; ΔE = -74 ± 2 kJ/mol, barrier 199 ± 2 kJ/mol
5. N=CC(N)(F)P; ΔE = -54 ± 2 kJ/mol, barrier 217 ± 2 kJ/mol
6. NC1(F)C2[PH3]N21; ΔE = +193 ± 2 kJ/mol, barrier 267 ± 2 kJ/mol

* * *

CN(C)/C=C/C=O.O=[O+][O-]
1. CN(C)[C@H]1OOO[C@@H]1C=O; ΔE = -190 ± 3 kJ/mol, barrier -5 ± 3 kJ/mol  ([3+2] cycloaddition)
2. CN(C)/C=C/C(=O)OOO; ΔE = -272 ± 3 kJ/mol, barrier 48 ± 9 kJ/mol  (addition)
3. CN(/C=C/C=O)COOO; ΔE = -199 ± 3 kJ/mol, barrier 56 ± 9 kJ/mol  (addition)

* * *

CN([S+]=O)C(=O)N(N)[O-]
1. CN(S[O-])C(=O)[N+](=N)O; ΔE = +64 ± 9 kJ/mol, barrier 218 ± 9 kJ/mol  ([1,3] hydrogen shift)

* * *

N/N=C1/CN(O)CN1
1. N/N=C1/C[NH+]([O-])CN1; ΔE = +82 ± 2 kJ/mol, barrier 204 ± 2 kJ/mol  ([1,2] hydrogen shift)
2. N/N=C1/C=NCN1.O; ΔE = -125 ± 2 kJ/mol, barrier 239 ± 2 kJ/mol  (loss of water)
3. N/N=C1/CN=CN1.O; ΔE = -134 ± 2 kJ/mol, barrier 256 ± 2 kJ/mol  (loss of water)
4. N/N=C1/CNC(O)N1; ΔE = -167 ± 2 kJ/mol, barrier 298 ± 2 kJ/mol

* * *

CC1(C)C=NN=C1C(Cl)=C=O
1. CC1=C(C(Cl)=C=O)N=NC1C; ΔE = +6 ± 3 kJ/mol, barrier 181 ± 3 kJ/mol  ([1,5] shift of a group)
2. CC1=CN=NC1(C)C(Cl)=C=O; ΔE = +22 ± 3 kJ/mol, barrier 181 ± 3 kJ/mol  ([1,5] shift of a group)
3. CC1(C)[C]NN=C1C(Cl)=C=O; ΔE = +116 ± 3 kJ/mol, barrier 310 ± 3 kJ/mol  ([1,2] hydrogen shift)
4. C[C@]12C[C@H]1N=N[C@@H]2C(Cl)=C=O; ΔE = +76 ± 3 kJ/mol, barrier 339 ± 3 kJ/mol